Calculated reactions, lowest barriers found (electronic energies, gas phase; reactants and products apart)

# COC(=O)/C=C\C(=O)OC.[SiH4]

| product | barrier (kcal/mol) | reaction energy (kcal/mol) | kind |
|---|---|---|---|
| COC(=O)C/C=C(/OC)O[SiH3] | 31.9 ± 0.8 | -31.5 ± 0.8 | addition |
| COC(=O)C([SiH3])/C=C(\O)OC | 46.8 ± 0.8 | -12.5 ± 0.8 | addition |

# CC(C)C(S)C#CF

| product | barrier (kcal/mol) | reaction energy (kcal/mol) | kind |
|---|---|---|---|
| C=CC.FC=C=CS | 51.7 ± 0.6 | 11.2 ± 0.6 | loss of propene |
| CC(C)C1S/C1=C/F | 55.4 ± 2.1 | -25.5 ± 0.6 |  |
| CC1CC(F)[C-]2[SH+]C21 | 59.9 ± 2.1 | 11.4 ± 0.6 |  |